Calculated reactions (gas phase, electronic energies; closed-shell steps only)

reaction, barrier (kJ/mol)
FC(F)c1cc(-c2ccco2)no1 -> O=CC=C=Cc1cc(C(F)F)on1 | 399 ± 4
Brc1cc(C2CO2)on1 -> O=CCc1cc(Br)no1 | 215 ± 9
Brc1cc(C2CO2)on1 -> CC(=O)c1cc(Br)no1 | 266 ± 9
Brc1cc(C2CO2)on1 -> BrC1=C/C(=C2/CO2)ON1 | 430 ± 3
CC(=O)Nc1cc(N)no1 -> CC(=O)Nc1cc(=N)[nH]o1 | 293 ± 3
CC(=O)Nc1cc(N)no1 -> C=C(O)Nc1cc(N)no1 | 314 ± 3
CC(=O)Nc1cc(N)no1 -> CC(=O)/N=C1/CC(N)=NO1 | 343 ± 3
CC(=O)Nc1cc(N)no1 -> C.Nc1cc(N=C=O)on1 | 360 ± 3
CC(=O)Nc1cc(N)no1 -> CC(=O)/[NH+]=C1\CC([NH-])=NO1 | 382 ± 3